Computed reactions and their energies (electronic energies, gas phase; products apart, ions in contact; closed-shell steps only; ±3 kJ/mol)

From C=C(C(C)N)N(C)OC
- C/N=C(/C)C(C)N.C=O: ΔE -95 kJ/mol  (loss of formaldehyde)
- C/N=C(\C)C(C)N.C=O: ΔE -109 kJ/mol  (loss of formaldehyde)
- CON(C)[C@@]1(C)N[C@@H]1C: ΔE 30 kJ/mol
From C[C@H]1[C@H](N)C(=S)[Si@H]2C[C@@H]12
- C[C@@H]1CC[Si]2=C(S2)[C@H]1N: ΔE -41 kJ/mol
- C[C@@H](C=N)[C@@H]1C[Si@@H]1C=S: ΔE 27 kJ/mol
- C[C@H]1C(N)=C(S)[Si@H]2C[C@@H]12: ΔE -72 kJ/mol  ([1,3] hydrogen shift)
From CCC(C#N)CCO
- CCC1CCOC1=N: ΔE -16 kJ/mol
- C=CC(C#N)CC.O: ΔE 57 kJ/mol  (loss of water)
- C=CO.CCC=C=N: ΔE 204 kJ/mol
- CC[C@@H]1[C]N[C@H](O)C1: ΔE 148 kJ/mol
- OCCC1[C]NCC1: ΔE 157 kJ/mol
- C=O.CCC(C)C#N: ΔE 80 kJ/mol  (loss of formaldehyde)
- N=C1CCC1CCO: ΔE 82 kJ/mol
From COC1(C[SiH3])CNC1=O
- C=C(C[SiH3])OC.N=C=O: ΔE 16 kJ/mol  (retro-[2+2] cycloaddition)
- COC1(C[SiH3])CN=C1O: ΔE 66 kJ/mol  ([1,3] hydrogen shift)
- CO.O=C1NC/C1=C/[SiH3]: ΔE 83 kJ/mol  (loss of methanol)
- C=O.OC1=C(C[SiH3])CN1: ΔE 177 kJ/mol  (loss of formaldehyde)
- COC1(C[SiH3])CN1C=O: ΔE 73 kJ/mol
From COC/C=[O+]/CNC(C)=O
- COC1COC[NH+]=C(C)O1: ΔE -66 kJ/mol
- C=C(OC)OC/[NH+]=C(/C)O: ΔE -63 kJ/mol
- C.C=[NH+]C(C)=O.O=C1CO1: ΔE 69 kJ/mol
From C=C[C@@H]([SiH2]N)[C@H](Cl)C(C)=O
- C=C[C@@H]1[C@H](Cl)[C@@H](C)O[Si@H]1N: ΔE -161 kJ/mol
- C=C[C@H]1[SiH2]N[C@](C)(O)[C@H]1Cl: ΔE -10 kJ/mol
- C/C=C/C(Cl)C(C)=O.N=[SiH2]: ΔE 211 kJ/mol
- C=C1OCC[C@@H]([SiH2]N)[C@@H]1Cl: ΔE 6 kJ/mol
- CC1=C(Cl)C([SiH2]N)CCO1: ΔE -18 kJ/mol
- CC1=C(Cl)[C@H]([SiH2]N)[C@H](C)O1: ΔE -12 kJ/mol
- C[C@H]1OCC=C([SiH2]N)[C@@H]1Cl: ΔE -12 kJ/mol